Loss of water: 10 computed examples (gas phase, electronic energies; closed-shell steps only; machine-learned potential)

barrier in kJ/mol
CC(O)C1=C(N=O)CC1 → C=CC1=C(N=O)CC1.O: 293 ± 3
C=C(C)C(O)NCC → C=C(C)/C=N\CC.O: 220 ± 2
C[SiH2]C#CC(C)O → CC=C=C=[SiH]C.O: 337 ± 2
CC/C(C)=C(\Cl)C(C)O → C=C/C(Cl)=C(\C)CC.O: 290 ± 3
C=CC(C)=C=CC(C)O → C=CC(C)=C=C=CC.O: 298 ± 2
C=C(SC)[C@H](Cl)CN[C@@H](C)O → C=C(SC)C(Cl)C/N=C\C.O: 229 ± 3
NON(O)N1CC1(N)CCS → N=C(CCS)C/N=N/ON.O: 108 ± 3
C[C@]12O[C@@]1(SS)CN2O → C[C@@]12N=C[C@]1(SS)O2.O: 282 ± 9
CON(CCl)CN(C)O → C=NCN(CCl)OC.O: 269 ± 3
CCC(O)(Cl)CC → C/C=C(\Cl)CC.O: 317 ± 2